Calculated reactions, lowest barriers found (gas phase, no zero-point energy; reactants and products apart; closed-shell steps only)

reactant: CCC(Cl)/C(Br)=C/F
product: C/C=C/C(Br)=C/F.Cl
barrier: 224 ± 2 kJ/mol
reaction energy: 60 ± 2 kJ/mol

reactant: CCC(Cl)/C(Br)=C/F
product: C=C.FC/C(Br)=C/Cl
barrier: 269 ± 2 kJ/mol
reaction energy: 120 ± 2 kJ/mol

reactant: CCC(Cl)/C(Br)=C/F
product: CC(CCl)/C(Br)=C/F
barrier: 314 ± 2 kJ/mol
reaction energy: -3 ± 2 kJ/mol

reactant: CCC(Cl)/C(Br)=C/F
product: CC/C(=C/F)C(Cl)Br
barrier: 431 ± 3 kJ/mol
reaction energy: 8 ± 2 kJ/mol

reactant: CCC(Cl)/C(Br)=C/F
product: CCC(Cl)/C=C(/F)Br
barrier: 453 ± 2 kJ/mol
reaction energy: 2 ± 2 kJ/mol

* * *

reactant: [BH3-]N/C(C)=[NH+]\C(C)=O
product: BNC(=C)NC(C)=O.[H][H]
barrier: 145 ± 3 kJ/mol
reaction energy: 53 ± 2 kJ/mol

reactant: [BH3-]N/C(C)=[NH+]\C(C)=O
product: CC(=N)O.[BH3-][N+]#CC
barrier: 187 ± 2 kJ/mol
reaction energy: 133 ± 2 kJ/mol

reactant: [BH3-]N/C(C)=[NH+]\C(C)=O
product: CC1=N[BH2-]OC(C)=[NH+]1.[H][H]
barrier: 216 ± 2 kJ/mol
reaction energy: 41 ± 2 kJ/mol

reactant: [BH3-]N/C(C)=[NH+]\C(C)=O
product: C.[BH3-]N/C(C)=N\C#[O+]
barrier: 366 ± 2 kJ/mol
reaction energy: 71 ± 2 kJ/mol

* * *

reactant: ClC1=C[C@H]2S[C@@H]12.O=CCC(=O)F
product: O=C(F)/C=C/O[C@H]1[C@H](Cl)[C@@H]2S[C@H]12
barrier: 123 ± 4 kJ/mol
reaction energy: -120 ± 4 kJ/mol

reactant: ClC1=C[C@H]2S[C@@H]12.O=CCC(=O)F
product: O=C/C=C(\F)O[C@]1(Cl)C[C@H]2S[C@H]21
barrier: 124 ± 4 kJ/mol
reaction energy: -51 ± 4 kJ/mol

* * *

reactant: O=S=O.O=[N+]([O-])O
product: O=[N+]([O-])OS(=O)O
barrier: 56 ± 2 kJ/mol
reaction energy: 35 ± 2 kJ/mol

reactant: O=S=O.O=[N+]([O-])O
product: O=NO.O=S1OO1
barrier: 306 ± 2 kJ/mol
reaction energy: 224 ± 2 kJ/mol

* * *

reactant: CC1C/C1=N/CCO
product: C=C(CC)/N=C\CO
barrier: 236 ± 9 kJ/mol
reaction energy: -73 ± 2 kJ/mol

* * *

reactant: C[C@H]1C[C@](O)(ON)CN1
product: CC(C)NCC(=O)ON
barrier: 356 ± 3 kJ/mol
reaction energy: -23 ± 3 kJ/mol

* * *

reactant: C[C@H]1C[C@H](O)[C@@H]2S[C@]12C
product: CC1=C(C)[C@@H](S)[C@@H](O)C1
barrier: 224 ± 3 kJ/mol
reaction energy: 4 ± 3 kJ/mol

reactant: C[C@H]1C[C@H](O)[C@@H]2S[C@]12C
product: CC1=C(S)[C@@H](O)C[C@@H]1C
barrier: 226 ± 9 kJ/mol
reaction energy: 6 ± 3 kJ/mol

reactant: C[C@H]1C[C@H](O)[C@@H]2S[C@]12C
product: C=C1[C@@H](C)C[C@H](O)[C@@H]1S
barrier: 258 ± 3 kJ/mol
reaction energy: 28 ± 3 kJ/mol

reactant: C[C@H]1C[C@H](O)[C@@H]2S[C@]12C
product: CC(=S)[C@@H]1[C@@H](C)C[C@@H]1O
barrier: 339 ± 9 kJ/mol
reaction energy: 89 ± 3 kJ/mol

reactant: C[C@H]1C[C@H](O)[C@@H]2S[C@]12C
product: CC(C)[C@@]1(C)S[C@H]1C=O
barrier: 377 ± 3 kJ/mol
reaction energy: 37 ± 3 kJ/mol

* * *

reactant: COC#COC1CSC1
product: C1=CSC1.COC=C=O
barrier: 150 ± 3 kJ/mol
reaction energy: -39 ± 3 kJ/mol

reactant: COC#COC1CSC1
product: CO/C=[C-]/[O+]=C1CSC1
barrier: 215 ± 3 kJ/mol
reaction energy: 111 ± 3 kJ/mol

* * *

reactant: O=S=O.c1c[nH]cn1
product: O=S1OC2C=NC1N2
barrier: 122 ± 2 kJ/mol
reaction energy: 118 ± 2 kJ/mol

reactant: O=S=O.c1c[nH]cn1
product: O=S1OC2N=CC1N2
barrier: 134 ± 2 kJ/mol
reaction energy: 127 ± 2 kJ/mol

reactant: O=S=O.c1c[nH]cn1
product: O=S(O)C1C=NC=N1
barrier: 157 ± 3 kJ/mol
reaction energy: 101 ± 2 kJ/mol

reactant: O=S=O.c1c[nH]cn1
product: O=S(O)n1ccnc1
barrier: 181 ± 2 kJ/mol
reaction energy: 41 ± 2 kJ/mol

reactant: O=S=O.c1c[nH]cn1
product: O=S1OC2NC=NC21
barrier: 189 ± 2 kJ/mol
reaction energy: 100 ± 2 kJ/mol

* * *

reactant: CC1(C)CSCC(=O)C1
product: C=C(O)CC(C)(C)C=S
barrier: 267 ± 3 kJ/mol
reaction energy: 119 ± 3 kJ/mol

reactant: CC1(C)CSCC(=O)C1
product: CC1(C)C=C(O)CSC1
barrier: 290 ± 3 kJ/mol
reaction energy: 44 ± 3 kJ/mol

reactant: CC1(C)CSCC(=O)C1
product: CC(C)(C)CC(=O)C=S
barrier: 325 ± 9 kJ/mol
reaction energy: 88 ± 3 kJ/mol

reactant: CC1(C)CSCC(=O)C1
product: CC(C)(C)CSC=C=O
barrier: 381 ± 3 kJ/mol
reaction energy: 101 ± 3 kJ/mol

reactant: CC1(C)CSCC(=O)C1
product: CSCC(C)(C)C=C=O
barrier: 385 ± 3 kJ/mol
reaction energy: 108 ± 3 kJ/mol

reactant: CC1(C)CSCC(=O)C1
product: CC1(C)CSCCC1=O
barrier: 402 ± 9 kJ/mol
reaction energy: 1 ± 3 kJ/mol

* * *

reactant: CC(Br)(Br)CCO
product: Br.C/C(Br)=C\CO
barrier: 202 ± 2 kJ/mol
reaction energy: 81 ± 2 kJ/mol

reactant: CC(Br)(Br)CCO
product: Br.C=C(Br)CCO
barrier: 212 ± 2 kJ/mol
reaction energy: 84 ± 2 kJ/mol

reactant: CC(Br)(Br)CCO
product: Br.C/C(Br)=C/CO
barrier: 218 ± 2 kJ/mol
reaction energy: 76 ± 2 kJ/mol

reactant: CC(Br)(Br)CCO
product: C=CC(C)(Br)Br.O
barrier: 272 ± 2 kJ/mol
reaction energy: 54 ± 2 kJ/mol

reactant: CC(Br)(Br)CCO
product: CC(Br)(CO)CBr
barrier: 288 ± 2 kJ/mol
reaction energy: -23 ± 2 kJ/mol

reactant: CC(Br)(Br)CCO
product: C=O.CC(C)(Br)Br
barrier: 399 ± 2 kJ/mol
reaction energy: 73 ± 2 kJ/mol

* * *

reactant: CCC(O)C(=O)Cl
product: CCC=O.Cl.[C-]#[O+]
barrier: 153 ± 2 kJ/mol
reaction energy: 79 ± 2 kJ/mol

reactant: CCC(O)C(=O)Cl
product: CCC(O)=C=O.Cl
barrier: 191 ± 2 kJ/mol
reaction energy: 161 ± 2 kJ/mol

reactant: CCC(O)C(=O)Cl
product: C=C.O/C=C(/O)Cl
barrier: 284 ± 2 kJ/mol
reaction energy: 197 ± 2 kJ/mol

reactant: CCC(O)C(=O)Cl
product: CCC(Cl)C(=O)O
barrier: 293 ± 2 kJ/mol
reaction energy: -46 ± 2 kJ/mol

reactant: CCC(O)C(=O)Cl
product: C/C=C/C(=O)Cl.O
barrier: 318 ± 2 kJ/mol
reaction energy: 44 ± 2 kJ/mol

reactant: CCC(O)C(=O)Cl
product: CC/C(O)=C(\O)Cl
barrier: 335 ± 2 kJ/mol
reaction energy: 69 ± 2 kJ/mol

reactant: CCC(O)C(=O)Cl
product: CC.O=CC(=O)Cl
barrier: 407 ± 2 kJ/mol
reaction energy: 97 ± 2 kJ/mol